Computed reactions, easiest found (electronic energies, gas phase; reactants and products apart; closed-shell steps only)

{
  "reactant": "C=NCC(=S)Cl.OC/C(Br)=C/Br",
  "reactions_kj_mol": [
    {
      "product": "OCC(Br)(CBr)C/N=C\\C(=S)Cl",
      "reaction_energy": -122,
      "barrier": 141,
      "error": 4,
      "type": "addition"
    }
  ]
}

* * *

{
  "reactant": "O=[N+]([O-])NCC(O)CF",
  "reactions_kj_mol": [
    {
      "product": "[O-]/[N+](O)=N\\CC(O)CF",
      "reaction_energy": 41,
      "barrier": 184,
      "error": 3,
      "type": "[1,3] hydrogen shift"
    },
    {
      "product": "N=CC(O)CF.O=NO",
      "reaction_energy": 17,
      "barrier": 232,
      "error": 3
    },
    {
      "product": "C=C(O)CF.N=[N+]([O-])O",
      "reaction_energy": 115,
      "barrier": 267,
      "error": 3
    },
    {
      "product": "N=[N+]([O-])OCC(O)CF",
      "reaction_energy": 67,
      "barrier": 307,
      "error": 3,
      "type": "[1,3] shift of a group"
    }
  ]
}

* * *

{
  "reactant": "O=C(O)N1C=CCC1",
  "reactions_kj_mol": [
    {
      "product": "C1=CNCC1.O=C=O",
      "reaction_energy": 22,
      "barrier": 181,
      "error": 2,
      "type": "loss of carbon dioxide"
    },
    {
      "product": "OC1(O)C2C=CCN21",
      "reaction_energy": 193,
      "barrier": 334,
      "error": 2
    },
    {
      "product": "C/C=C\\C=N\\C(=O)O",
      "reaction_energy": 62,
      "barrier": 347,
      "error": 2
    }
  ]
}

* * *

{
  "reactant": "NC(=C=C1CC1)CCO",
  "reactions_kj_mol": [
    {
      "product": "C=C(N)C=C1CC1.C=O",
      "reaction_energy": 17,
      "barrier": 124,
      "error": 3,
      "type": "loss of formaldehyde"
    },
    {
      "product": "CCC#CC(=N)CCO",
      "reaction_energy": -108,
      "barrier": 218,
      "error": 3
    },
    {
      "product": "N=C(C=C1CC1)CCO",
      "reaction_energy": -88,
      "barrier": 225,
      "error": 3,
      "type": "[1,3] hydrogen shift"
    },
    {
      "product": "NC1=C(C2CC2)OCC1",
      "reaction_energy": -135,
      "barrier": 235,
      "error": 3
    },
    {
      "product": "C=O.CC(N)=C=C1CC1",
      "reaction_energy": 82,
      "barrier": 384,
      "error": 3,
      "type": "loss of formaldehyde"
    }
  ]
}

* * *

{
  "reactant": "C=CC([O-])(C=C)C(=O)O",
  "reactions_kj_mol": [
    {
      "product": "[CH-]=CC(O)(C=C)C(=O)O",
      "reaction_energy": 84,
      "barrier": 88,
      "error": 2,
      "type": "[1,4] hydrogen shift"
    },
    {
      "product": "C=[C-]C(O)(C=C)C(=O)O",
      "reaction_energy": 85,
      "barrier": 157,
      "error": 2,
      "type": "[1,3] hydrogen shift"
    }
  ]
}

* * *

{
  "reactant": "C[C@](N)(F)[C@H]1SC1=S",
  "reactions_kj_mol": [
    {
      "product": "CC(=N)C1SC1=S.F",
      "reaction_energy": 64,
      "barrier": 194,
      "error": 2,
      "type": "loss of hydrogen fluoride"
    },
    {
      "product": "CC(N)(F)C(=S)C=S",
      "reaction_energy": 34,
      "barrier": 226,
      "error": 2
    }
  ]
}

* * *

{
  "reactant": "C/C=C(/ON)OCPO",
  "reactions_kj_mol": [
    {
      "product": "C=PO.CCC(=O)ON",
      "reaction_energy": -89,
      "barrier": 124,
      "error": 3
    },
    {
      "product": "CCC1(ON)OCPO1",
      "reaction_energy": -94,
      "barrier": 155,
      "error": 3
    },
    {
      "product": "C/C=C(\\O)ON.C=PO",
      "reaction_energy": 31,
      "barrier": 247,
      "error": 3
    }
  ]
}

* * *

{
  "reactant": "CCNC/C=N/N",
  "reactions_kj_mol": [
    {
      "product": "C=CNN.CC=N",
      "reaction_energy": 78,
      "barrier": 229,
      "error": 2
    },
    {
      "product": "CCNCC#N.N",
      "reaction_energy": -84,
      "barrier": 262,
      "error": 2,
      "type": "loss of ammonia"
    },
    {
      "product": "CCN/C=C/NN",
      "reaction_energy": 33,
      "barrier": 275,
      "error": 2,
      "type": "[1,3] hydrogen shift"
    },
    {
      "product": "CCNCCN=N",
      "reaction_energy": 19,
      "barrier": 302,
      "error": 2,
      "type": "[1,3] hydrogen shift"
    }
  ]
}